Calculated reaction path (gas phase, electronic energies; from a machine-learned potential, ±0.8 kcal/mol)

CC(=O)OC(=O)CCO.C[S-] → C=C([O-])OC(=O)CCO.CS (hydrogen transfer between molecules)

Reactant (Å):
C 0.9 1.2 -0.7
C 0.8 0.2 -1.8
O 0.9 0.4 -3.0
O 0.7 -1.2 -1.4
C -0.4 -1.5 -0.6
O -1.4 -0.7 -0.6
C -0.2 -2.7 0.2
C -0.1 2.4 -1.0
O 0.2 3.1 -2.2
H 1.9 1.6 -0.7
H 0.7 0.8 0.3
H 0.4 -2.4 1.1
H -1.2 -3.1 0.4
H 0.4 -3.4 -0.4
H -1.1 2.0 -1.1
H -0.0 3.1 -0.2
H 0.4 2.4 -2.9
C -0.7 -0.5 2.9
S 1.1 -0.5 2.5
H -1.3 -1.2 2.4
H -1.1 0.5 2.7
H -0.8 -0.7 4.0

Transition state (Å), 10 kcal/mol above it:
C 0.7 1.2 -0.9
C 0.7 0.1 -2.0
O 1.1 0.4 -3.1
O 0.4 -1.1 -1.7
C -0.6 -1.3 -0.7
O -1.6 -0.6 -0.7
C -0.2 -2.4 0.2
C -0.2 2.4 -1.3
O 0.4 3.1 -2.5
H 1.7 1.5 -0.8
H 0.3 0.8 0.0
H 0.5 -1.6 1.3
H -1.0 -2.8 0.8
H 0.6 -3.0 -0.2
H -1.2 2.1 -1.6
H -0.2 3.1 -0.5
H 0.7 2.4 -3.0
C -0.5 -1.0 3.4
S 1.1 -0.9 2.5
H -1.1 -1.7 2.9
H -1.1 -0.0 3.3
H -0.4 -1.2 4.4

Product (Å), at +4 kcal/mol:
C 0.7 0.6 -0.7
C 0.3 -0.2 -1.9
O 0.1 0.3 -2.9
O 0.2 -1.5 -1.7
C 0.3 -2.1 -0.4
O -0.8 -1.9 0.3
C 1.5 -2.7 -0.2
C 0.5 2.1 -0.9
O 1.2 2.6 -2.0
H 1.8 0.4 -0.5
H 0.2 0.3 0.2
H -0.5 -1.2 2.0
H 1.6 -3.3 0.8
H 2.2 -2.7 -0.9
H -0.6 2.3 -1.0
H 0.8 2.7 0.0
H 0.9 2.0 -2.7
C -2.1 0.4 2.4
S -0.6 -0.3 3.0
H -2.9 -0.4 2.3
H -2.0 0.8 1.4
H -2.4 1.2 3.0

Changing bonds at start, saddle and product (Å; atoms numbered as listed): C7–H12 1.10, 1.50, 3.27; H12–S19 2.47, 1.58, 1.36